Calculated relative energies of isomers, kJ/mol (electronic energies, gas phase; best shapes found; machine-learned potential)

isomer,energy
C=C[Si](N)(O)CN,0
C[Si](N)(C=O)CN,135 ± 2
C[C@@H](O)[Si@]1(N)CN1,191 ± 2
NC[Si@]1(N)C[C@H]1O,256 ± 2

isomer,energy
CO[C@H](O)[C@@](C)(N)OC(C)=O,0
CO[C@@H]1O[C@@](C)(O)O[C@]1(C)N,23 ± 3
C=C(O)O[C@](C)(N)[C@@H](O)OC,117 ± 3

isomer,energy
CC1(O)CCSC1=N,0
C=CC(C)(O)C(N)=S,48 ± 2
C=CC(C)(O)C(=N)S,107 ± 2

isomer,energy
OB(O)C1CP1,0
OB(O)CC=P,23 ± 2
OB(O)/C=C/P,27 ± 2
OB1OC1CP,156 ± 2

isomer,energy
O=C1CC[C@H]2CC[C@@H]12,0
OC1=CC[C@H]2CC[C@@H]12,39 ± 1
O=C=CCC1CCC1,93 ± 1
OC1=C2CCC2CC1,94 ± 1

isomer,energy
COCC1=NCCC1F,0
CO/C=C1/NCCC1F,29 ± 3
C=NC(COC)C(=C)F,97 ± 3
COCC1=[NH+][CH-]CC1F,140 ± 3

isomer,energy
CC1=[S+]C(=N)C(C)=C1C#C[O-],0
COC#CC(=C=C=N)C(C)=S,214 ± 9
C=[O+]C#C/C(C=C=N)=C(\C)[S-],320 ± 9

isomer,energy
[NH+]#CCC(F)(F)F,0
[NH2+]=C=CC(F)(F)F,62 ± 2
C=C=[NH+]C(F)(F)F,78 ± 2
[NH+]#CC(F)(F)CF,125 ± 2
N=C(F)C[C+](F)F,157 ± 2

isomer,energy
CP(C)CC#[NH+],0
C=C=[NH+]P(C)C,23 ± 2
C[P+]1(C)C[C]N1,37 ± 2
C[P+]1(C)CC1=N,57 ± 2

isomer,energy
C[S+](O)CC#N,0
C[S+](O)C=C=N,27 ± 2
C[S+]1CC(=N)O1,37 ± 2
CS(=O)CC#[NH+],58 ± 2
[CH2-][S+](O)CC#[NH+],170 ± 2